Calculated reactions (gas phase, electronic energies; closed-shell steps only; machine-learned potential, ±0.5 kcal/mol)

Reactant: CCNOC(F)(F)CO
Product: CC=N.OCC(O)(F)F
Barrier: 57.0 kcal/mol

Reactant: CCNOC(F)(F)CO
Product: CCNO/C(F)=C\O.F
Barrier: 59.9 kcal/mol

Reactant: CCNOC(F)(F)CO
Product: CCNO/C(F)=C/O.F
Barrier: 64.2 kcal/mol

Reactant: CCNOC(F)(F)CO
Product: C1CN1.OCC(O)(F)F
Barrier: 65.1 kcal/mol

Reactant: CCNOC(F)(F)CO
Product: CNCF.O=C(F)CO
Barrier: 69.3 kcal/mol

Reactant: CC1CNC(=N)O1
Product: CC1CN=C(N)O1
Barrier: 53.0 kcal/mol

Reactant: CC1CNC(=N)O1
Product: C=CCNC(N)=O
Barrier: 60.6 kcal/mol

Reactant: CC1CNC(=N)O1
Product: C=CCNC(=N)O
Barrier: 70.3 kcal/mol

Reactant: CC1CNC(=N)O1
Product: CC(O)CNC#N
Barrier: 75.1 kcal/mol

Reactant: CC1CNC(=N)O1
Product: CC(O)CN=C=N
Barrier: 79.5 kcal/mol

Reactant: CC1CNC(=N)O1
Product: CC(=O)CNC=N
Barrier: 90.6 kcal/mol

Reactant: CC1CNC(=N)O1
Product: C=NC(=N)OCC
Barrier: 116.0 kcal/mol

Reactant: CC1=CC[SiH2]/C1=C\N
Product: CC1=C(C=[NH2+])[SiH-]CC1
Barrier: 65.1 kcal/mol